Calculated reactions (electronic energies, gas phase; products apart; ±0.6 kcal/mol)

reactant: CC(=N/[CH2:1][Cl:2])/C(N)=[CH:3]\N
product: C/C(N=[CH2:1])=C(\N)[CH:3](N)[Cl:2]
bonds: broken C1-Cl2; formed Cl2-C3
barrier: 24.4 kcal/mol
reaction energy: -3.2 kcal/mol

reactant: C[C:1](=N/[CH2:2][Cl:3])/C(N)=C\N
product: C[C:1](N=[CH2:2])(/C(N)=C\N)[Cl:3]
bonds: broken C2-Cl3; formed C1-Cl3
barrier: 35.5 kcal/mol
reaction energy: 2.8 kcal/mol

reactant: CC(=N/CCl)/C([NH2:1])=[CH:2]\N
product: CC(=N/CCl)/C([NH3+:1])=[C-:2]\N
bonds: broken C2-H3; formed N1-H3
barrier: 58.5 kcal/mol
reaction energy: 51.3 kcal/mol

reactant: N/[CH:5]=C(\C(=N/[CH2:2][Cl:3])[CH3:1])[NH2:4]
product: N[CH2:5]C(C(N=[CH2:2])=[CH2:1])=[NH:4].[ClH:3]
bonds: broken C1-H6, C2-Cl3, N4-H7; formed Cl3-H7, C5-H6
barrier: 65.0 kcal/mol
reaction energy: 16.6 kcal/mol

reactant: NC(=C/[NH2:3])/[C:2](=N\CCl)[CH3:1]
product: NC(C=[NH:3])=[C:2]=NCCl.[CH4:1]
bonds: broken C1-C2, N3-H4; formed C1-H4
barrier: 78.4 kcal/mol
reaction energy: 28.7 kcal/mol